Calculated reactions (electronic energies, gas phase; relative to separate molecules)

# C[C@@H]1CC[C@H](Br)S1

| product | barrier (kcal/mol) | kind |
|---|---|---|
| Br.CC1CC=CS1 | 37 ± 1 | loss of hydrogen bromide |
| C[C@@H]1C[C@H](Br)CS1 | 65 ± 1 |  |
| C=CCCC(S)Br | 72 ± 1 |  |
| C/C=C\CC(S)Br | 79 ± 2 |  |
| CC1CC=C[SH+]1.[Br-] | 80 ± 1 | loss of bromide |


# C=C(CC)NC.OCC(=S)C=S

| product | barrier (kcal/mol) | kind |
|---|---|---|
| CC/C(CSC(C=S)CO)=N/C | 16 ± 1 | addition |
| CCC(COCC(=S)C=S)NC | 67 ± 1 | addition |


# CON1CC=CC2C=C21

| product | barrier (kcal/mol) | kind |
|---|---|---|
| CON1[C]C=CC=CC1 | 19 ± 1 | ring opening |
| C1=CC2CC2=NC1.C=O | 32 ± 1 | loss of formaldehyde |
| C=C[C@H]1[C@H]2/C(=N/OC)[C@@H]12 | 35 ± 1 | [3,3] sigmatropic shift |
| C1=CC2C=C2N=C1.CO | 48 ± 1 | loss of methanol |